Lowest calculated barriers found (gas phase, electronic energies; relative to the pair in contact; products in contact; closed-shell steps only; machine-learned potential, ±0.7 kcal/mol)

Reactions of N#CCC1CO1.O=[N+]=O
→ C1OC1Cc1n[o+]no1: activation energy 35.6 kcal/mol   ΔE = 8.7 kcal/mol
→ N#[O+].[O-][N+]#CCC1CO1: activation energy 41.1 kcal/mol   ΔE = 10.3 kcal/mol
→ O=[N+](O)N=C=CC1CO1: activation energy 53.4 kcal/mol   ΔE = 22.7 kcal/mol

Reactions of CS(=O)(=O)C1CO1.C[C+](C)C
→ CC(C)(C)OS(C)(=O)=C1C[OH+]1: activation energy 71.0 kcal/mol   ΔE = 45.3 kcal/mol